Loss of acetylene, calculated reaction energy and barrier (gas phase, no zero-point energy; products apart; closed-shell steps only)

reaction energy, barrier in kcal/mol
- C=CO/C(F)=C(\Br)CC → C#C.CCC(Br)C(=O)F: 6.2 ± 0.6, 50.7 ± 0.6
- C=CN(C)/C=C/OCO → C#C.C/N=C\COCO: 39.0 ± 0.6, 80.8 ± 0.7
- C#C[C@H](NN)[C@@H](C)NCN → C#C.CC(/C=N/N)NCN: 13.6 ± 0.7, 66.9 ± 0.7
- C=CO/C(F)=C(\Br)CC → C#C.CC/C(Br)=C(/O)F: 29.1 ± 0.6, 78.4 ± 0.6
- C#CC(C)CC → C#C.C=CCC: 29.3 ± 0.2, 108.0 ± 0.3